Isomers by computed energy, kcal/mol (gas phase, electronic energies; best shapes found; machine-learned potential, ±0.6 kcal/mol)

isomer,energy
CN(C)/C(C=O)=C/O,0.0
CN(C)C(C=O)C=O,6.1
C=[N+](C)/C(=C\[O-])CO,19.7
CN(C)[C]C(O)C=O,36.9
C[N+](C)=C(C=O)C[O-],49.6

isomer,energy
C=C(Cl)/C=C/CC(C)=O,0.0
CC1=C[C@@H]2C[C@@H](Cl)[C@@H]2O1,2.9
C=C(Cl)/C=C\CC(C)=O,3.6
CC(=O)CC1C=C(Cl)C1,8.1
C=C1C[C@H]2C[C@](Cl)(C2)O1,9.1
C[C@@H]1C[C@H]2C=C(Cl)[C@H]2O1,10.5
C=C(O)CC1C=C(Cl)C1,19.8
C=C(C)OC1(Cl)C=CC1,27.7